[1,3] hydrogen shift, calculated (gas phase, no zero-point energy; closed-shell steps only)

(barrier, reaction energy; kcal/mol)
- N=C=CC1=C(N)CN1S → N=C=CC1C(=[NH2+])CN1[S-]: 46.2 ± 0.7, +18.6 ± 0.7
- C#CC(CC)C(N)=O → C#CC(CC)C(=N)O: 48.1 ± 0.6, +12.2 ± 0.6
- C=C1C(=O)NOC1Cl → C=C1C(O)=NOC1Cl: 53.3 ± 0.6, +1.8 ± 0.6
- CCC(/C=C/S)CN → CCC(CN)CC=S: 60.3 ± 0.6, +0.3 ± 0.6
- CS(=O)(=O)[C@H]1C=CCC[C@@H]1Cl → CS(=O)(O)=C1C=CCCC1Cl: 63.0 ± 0.8, +38.7 ± 0.8
- C=C(O)C(=C)OC1CCC1 → C=C(OC1CCC1)C(C)=O: 63.4 ± 0.4, -10.9 ± 0.4
- NC(=O)CS(=O)(=O)Cl → NC(=O)C=S(=O)(O)Cl: 64.4 ± 0.6, +40.2 ± 0.6
- O=C(O)C1C=CCCC1 → OC(O)=C1C=CCCC1: 72.8 ± 0.4, +20.6 ± 0.4
- COC(=O)C1C=CCCC1 → CO/C(O)=C1\C=CCCC1: 73.1 ± 0.4, +23.0 ± 0.4
- O=CC1OC12CC2 → O/C=C1/OC12CC2: 74.6 ± 0.3, +21.2 ± 0.3